Isomers, calculated energies in kJ/mol (gas phase, electronic energies; best shapes found; from a machine-learned potential, ±3 kJ/mol)

| isomer | energy |
|---|---|
| CC1=C(O)S[C@H](Cl)[C@H]1F | 0 |
| C/C(C(O)=S)=C(\F)CCl | 13 |
| C/C(=C/C(F)Cl)C(O)=S | 17 |
| CC(=C=O)[C@H](F)[C@H](S)Cl | 63 |